Ring opening, calculated barrier and reaction energy (gas phase, no zero-point energy; closed-shell steps only; machine-learned potential)

(barrier, reaction energy; kJ/mol)
C[C@@H]1C(O)=C1S[C@@H](C)N>>C/C=C(/O)[C]SC(C)N  70 ± 3  21 ± 3
C1=C2CCCN2C1>>C=CC1=NCCC1  93 ± 2  -130 ± 2
NC#CN1CC(F)S1>>[NH2+]=C=C=NCC(F)[S-]  100 ± 9  93 ± 9
CC1=C(S)P2CC12C>>CC1=C(C)C(S)=PC1  101 ± 9  -120 ± 2
CCSC(F)=C=C1C=NN1>>CCSC(F)=C=C=CN=N  110 ± 3  -4 ± 3
C=C(C)C1(CBr)C=CC1>>C=C/C=C(\CBr)C(=C)C  134 ± 3  -53 ± 3
N[C@@H]1[SiH2][C@H]2[C@@H](O)CNN12>>N/C=[N+]1/NC[C@H](O)[C@@H]1[SiH2-]  136 ± 3  82 ± 3
OCC#CC1=CN[C@@H]2C[C@H]1O2>>[O-]C1CC=[NH+]C=C1C#CCO  142 ± 3  121 ± 3
CCN1SC(=C=S)C1=O>>CC/N=C(\[O-])C(=S)C#[S+]  155 ± 9  145 ± 9
SC1CC=CC=N1>>C=C/C=C\N=C\S  170 ± 2  53 ± 2
C[C@@]1(F)CN[C@]12C=N2>>[CH]/N=C1\NCC1(C)F  180 ± 2  63 ± 2
CN1C=CNCO1>>C=[NH+]/C=C\N(C)[O-]  210 ± 2  64 ± 2
CN1CC[SiH2]C(O)C1=S>>CN(CC[SiH2-])C(=S)C=[OH+]  350 ± 9  263 ± 9